[R]C=COC(C=C)SC ([3,3] sigmatropic shift): computed barriers against R (gas phase, electronic energies; lowest routes found; ±3 kJ/mol)

R = acetamido: C=CC(O/C=C/NC(C)=O)SC → CS/C=C/CC(C=O)NC(C)=O

barrier, kJ/mol
C=CC(O/C=C/C(F)F)SC → CS/C=C/CC(C=O)C(F)F: 113
C=CC(O/C=C/NC(C)=O)SC → CS/C=C/CC(C=O)NC(C)=O: 116
C=CC(O/C=C/F)SC → CS/C=C/CC(F)C=O: 116
C=COC(C=C)SC → CS/C=C/CCC=O: 120
C=CC(O/C=C/C(C)=O)SC → CS/C=C/CC(C=O)C(C)=O: 132